Computed reactions, easiest found (gas phase, no zero-point energy; relative to separate molecules; products in contact)

reaction, reaction energy, barrier (kcal/mol)
N=C=NCCCl.O=[O+][O-] -> [NH+]#C/N=C\CCl.[O-]OO | 9.7 ± 2.1 | 22.7 ± 2.1
N=C=NCCCl.O=[O+][O-] -> N=C=NCC(Cl)OOO | -44.7 ± 0.7 | 27.6 ± 2.1